Ring opening, calculated barrier and reaction energy (gas phase, electronic energies; closed-shell steps only)

barrier, reaction energy in eV
C[Si](C)(C)/C=C/C(=O)OCC1CO1>>[CH2-]/[O+]=C\COC(=O)/C=C/[Si](C)(C)C  2.57 ± 0.10  1.92 ± 0.04
C/C(N)=N/C1=CCO1>>C=CC(=O)/N=C(/C)N  1.06 ± 0.02  -1.48 ± 0.02
C=C(C)C(=O)C1=NNC1S>>C=C(C)C([O-])=C=N/[NH+]=C\S  2.22 ± 0.03  1.69 ± 0.03
CCC1=C([SiH3])CO1>>C=C([SiH3])C(=O)CC  1.21 ± 0.02  -0.98 ± 0.02
ClC1(Cl)O[C@H]2S[C@H]21>>[S-]C1C=[O+]C1(Cl)Cl  2.07 ± 0.09  2.06 ± 0.09
N#CC(=O)COC1=CS1>>N#CC(=O)C[O+]=C=C[S-]  0.58 ± 0.03  0.51 ± 0.03